Computed reactions, easiest found (electronic energies, gas phase; products apart; closed-shell steps only)

product, reaction energy, barrier (kJ/mol)

Start: C=C(C)/N=C1\C=CCCC1
CC1=N[C@]23CCC[C@H]2[C@@H]3C1	-25 ± 3	204 ± 9
CC(C)=NC1=C=CCCC1	+163 ± 3	215 ± 3  ([1,5] hydrogen shift)
C=C.C=CC=C=NC(=C)C	+236 ± 3	341 ± 3  (retro-[4+2] cycloaddition)


Start: C[C@H]1CNC[C@H]1SC(=O)Cl
C[C@H]1CN2C[C@H]1SC2=O.Cl	+23 ± 3	113 ± 3  (loss of hydrogen chloride)
C[C@H]1CN2C[C@H]1S[C@]2(O)Cl	+29 ± 3	187 ± 3
CC1C=CNC1.O=C(S)Cl	+88 ± 3	256 ± 3
C[C@H]1CNC[C@@H]1OC(=S)Cl	+64 ± 3	291 ± 3  ([1,3] shift of a group)
O[C@]1(Cl)C[C@H]2CNC[C@H]2S1	-2 ± 3	367 ± 3


Start: C[C@H]1CO[C@H](CCl)N1
C[C@H]1CO[C@H](Cl)CN1	+4 ± 2	240 ± 2
CC(CO)N/C=C\Cl	+39 ± 2	252 ± 2
CC(CO)/N=C\CCl	+45 ± 2	275 ± 2
C=C1NC(C)CO1.Cl	+51 ± 2	280 ± 2  (loss of hydrogen chloride)
C[C@H]1CO[C@H]([CH-]Cl)[NH2+]1	+259 ± 2	283 ± 2  ([1,3] hydrogen shift)
CC(CO)/N=C/CCl	+31 ± 2	291 ± 2
C=CCOC(N)CCl	+64 ± 2	302 ± 2
CC1COC=N1.CCl	+43 ± 2	326 ± 2  (loss of chloromethane)
C[C@H]1[CH-]O[C@H](CCl)[NH2+]1	+304 ± 2	368 ± 2  (hydrogen shift)
C=C(C)NC(O)CCl	+10 ± 2	369 ± 2
C.ClCC1N=CCO1	+56 ± 2	378 ± 9  (loss of methane)